Loss of hydrogen bromide, calculated barrier and reaction energy (electronic energies, gas phase; products apart; closed-shell steps only)

barrier, reaction energy in kcal/mol
C/C(OC(=O)Br)=C(/N)O | Br.Cc1oc(=O)[nH]c1O | 20.2 ± 0.6 | -4.4 ± 0.6
C[C@@H]1NPC[C@@]1(C)OOBr | Br.C[C@@H]1NP2C[C@@]1(C)OO2 | 24.1 ± 2.1 | -51.1 ± 0.7
C=C(C)C(O)(Br)CCl | Br.C=C(C)C(=O)CCl | 29.4 ± 0.6 | 9.8 ± 0.6
CC1/C(=N/O)C=CC1(Br)Br | Br.CC1=C(Br)C=C/C1=N\O | 41.9 ± 2.1 | 14.0 ± 0.7
C/C(CBr)=C(\O)C=S | Br.C=C(C)C(=O)C=S | 46.4 ± 2.1 | 21.9 ± 0.6
CC(Br)/C(O)=C\Br | Br.C=C/C(O)=C\Br | 50.2 ± 0.5 | 20.2 ± 0.5
CCC(F)=C=C(F)Br | Br.C/C=C(\F)C#CF | 50.9 ± 0.6 | 28.5 ± 0.6
COP(F)C(C)=C=CBr | Br.C#CC(=C)P(F)OC | 53.6 ± 0.7 | 21.5 ± 0.7
O=C1CC(Br)C1 | Br.O=C1C=CC1 | 57.5 ± 0.5 | 21.9 ± 0.5
O[C@@H]1N[C@@H](CBr)CS1 | Br.C=C1CSC(O)N1 | 62.6 ± 0.6 | 16.2 ± 0.6
C=C(Br)CC(=O)CC=N | Br.C=C=CC(=O)CC=N | 66.4 ± 0.6 | 28.4 ± 0.7
C[C@@]1(Cl)C(=O)CC[Si@H]1Br | Br.CC1(Cl)[SiH]=CCC1=O | 82.5 ± 0.6 | 80.8 ± 0.6